Calculated reactions and barriers (electronic energies, gas phase; machine-learned potential, ±5 kJ/mol)

reactant: Cc1ccc(C(Cc2ccn[cH:2][cH:3]2)=[OH+:1])cc1
product: Cc1ccc(C2=[O+:1][CH:3]3C(=CC=N[CH2:2]3)C2)cc1
bonds: broken O1-H4; formed O1-C3, C2-H4
barrier: 180 kJ/mol
reaction energy: 82 kJ/mol